Loss of hydrogen fluoride, calculated barrier (gas phase, no zero-point energy; closed-shell steps only; machine-learned potential, ±0.03 eV)

(barrier; eV)
CN1OCC=CC1F | CN1C=CC=CO1.F | 1.80
C=C(NCF)N(C)N | C=NC(=C)N(C)N.F | 1.83
C[C@H](F)O[C@](C)(O)CN(C)N | C=COC(C)(O)CN(C)N.F | 2.03
C=NC1(F)CCOCO1 | C=NC1=CCOCO1.F | 2.06
N[C@H]1C[C@H](Cl)P(Cl)N=C(F)N1 | F.N[C@H]1C[C@H](Cl)P(Cl)N=C=N1 | 2.39
CCO[C@H]1C[C@@H]1[C@H](C)F | C=C[C@H]1C[C@@H]1OCC.F | 2.49
CCC#CC(C)(F)OC | CC=C=C=C(C)OC.F | 2.60
C=C[C@H](F)[C@H](CC)OC | C=C/C=C(\CC)OC.F | 2.78
FCC1CSCO1 | C=C1CSCO1.F | 2.95
CNC(CF)/C(N)=C(\C)Br | C/N=C/C/C(N)=C(\C)Br.F | 3.03